Reactions found by calculation (electronic energies, gas phase; products in contact; from a machine-learned potential)

reactant: CO/C([O-])=C\[CH:1](N)[N+:2](=O)[O-]
product: COC(=O)/C=[CH:1]/N.O=[N:2][O-]
bonds: broken C1–N2
reaction energy: -22.8 ± 0.7 kcal/mol
barrier: 3.0 ± 0.7 kcal/mol

reactant: CO/C([O-])=C\[CH:1]([N+](=O)[O-])[NH2:2]
product: COC(=O)C=[C:1]=[N+]([O-])[O-].[NH3:2]
bonds: broken C1–H3, C1–N2; formed H3–N2
reaction energy: 15.6 ± 0.7 kcal/mol
barrier: 48.0 ± 2.1 kcal/mol

reactant: C[C:1]1(N=O)C=C[C:2]1=O
product: C/[C:1](=C/C=[C:2]=O)N=O
bonds: broken C1–C2
reaction energy: -11.7 ± 0.6 kcal/mol
barrier: 13.2 ± 0.6 kcal/mol

reactant: C[C:1]1(N=O)C=C[C:2]1=O
product: C/[C:1](=C\C=[C:2]=O)N=O
bonds: broken C1–C2
reaction energy: -10.6 ± 0.6 kcal/mol
barrier: 22.9 ± 0.6 kcal/mol

reactant: C[C:1]1(N=[O:2])[CH:3]=C[C:4]1=O
product: C[C:1]1=N[O:2][CH:3]1C=[C:4]=O
bonds: broken C1–C4; formed O2–C3
reaction energy: -8.6 ± 0.6 kcal/mol
barrier: 25.2 ± 0.6 kcal/mol

reactant: C[C:1]1(N=[O:2])C(=O)C=[CH:3]1
product: C[c:1]1n[o:2][cH:3]cc1=O
bonds: broken C1–C3; formed O2–C3
reaction energy: -43.8 ± 0.6 kcal/mol
barrier: 57.4 ± 2.1 kcal/mol